[1,5] shift of a group, calculated (electronic energies, gas phase; closed-shell steps only)

reaction energy, barrier in kJ/mol
- CC#C/N=N\CCO → C=NN=C=C(C)CO: -64 ± 2, 293 ± 9
- C#C/C=C(/Br)OCCl → O=C(Br)C=C=CCCl: -128 ± 2, 210 ± 9
- CC1=NC(=O)CC1(C)CCl → COC1=NC(C)=C(CCl)C1: 75 ± 3, 358 ± 9
- C=C1C=C(C(S)OC)CC1 → CO/C=C1/C=C(CS)CC1: -2 ± 3, 255 ± 9
- OC1=C(F)OCOC=C1 → O=C(F)/C(O)=C\C1CO1: -16 ± 3, 204 ± 9
- CC(=O)C#COCO → CC(=C=C=O)OCO: -64 ± 1, 185 ± 1
- C=C/C=C(\CC)C(C)F → C=C(/C=C\CC)C(C)F: 18 ± 3, 306 ± 3
- C=N/C=C(\C)SC(=C)C → C=C(C)C/N=C/C(C)=S: -20 ± 3, 329 ± 3
- CCC1=CC(C)=C2CCC12O → CCC12C=C(C)C(=C1O)CC2: 191 ± 2, 254 ± 2
- C=C(C)C(=C=CN)NO → C#C/C(NO)=C(/C)CN: 23 ± 3, 265 ± 3
- O=C(Cl)C1=C(F)N=CC1=O → O=C=C1C(=O)C(Cl)N=C1F: -27 ± 3, 158 ± 3
- C=N/C=C(\C)SC(=C)C → C=C(C)C/N=C\C(C)=S: 12 ± 3, 311 ± 9